Hydrogen transfer between molecules: 15 computed examples (electronic energies, gas phase; relative to the pair in contact; products in contact)

reaction energy in kJ/mol
C=C[O-].Nc1ccc(C=O)cc1>>C=CO.N=C1C=CC(=C[O-])C=C1  -3 ± 4
Brc1ccco1.C[O-]>>Brc1cc[c-]o1.CO  -7 ± 2
CP(C)c1ccco1.C[O-]>>CO.CP(C)c1[c-]cco1  10 ± 3
[OH-].c1coc(C2CC2)c1>>O.[c-]1ccc(C2CC2)o1  12 ± 2
C[O-].O=Cc1ccc(F)cc1>>CO.O=[C-]c1ccc(F)cc1  37 ± 3
O=CC1CC1.[OH-]>>O.O=[C-]C1CC1  34 ± 1
C[O-].Clc1ccc(-c2ccco2)cc1>>CO.Clc1[c-]cc(-c2ccco2)cc1  31 ± 4
COC(=O)c1ccco1.[CH2-]C#N>>CC#N.COC(=O)c1cc[c-]o1  23 ± 4
CC(C)C=O.C[S-]>>CC(C)=C[O-].CS  50 ± 2
OCc1ccco1.[NH4+]>>N.OCC1C=CC=[O+]1  42 ± 2
[NH4+].c1coc(-c2cccs2)c1>>C1=C[S+]=C(c2ccco2)C1.N  54 ± 3
Brc1ccco1.C=C[O-]>>Brc1c[c-]co1.CC=O  54 ± 3
N#Cc1ccc(-c2ccco2)cc1.[NH4+]>>N.N#Cc1ccc(C2=[O+]C=CC2)cc1  63 ± 4
CC#[O+].FC(F)(F)c1ccco1>>C=C=O.FC(F)(F)C1=[O+]CC=C1  75 ± 4
C=O.CC#[O+]>>C=C=O.C=[OH+]  107 ± 1